Isomers, calculated energies in kJ/mol (electronic energies, gas phase; best shapes found; ±3 kJ/mol)

CO/C(=C\P)CCC(C)=O < COC1=C(P)OC(C)CC1 < C/C=C\CC(OC)C(=O)P < C=CCCC(OC)C(=O)P < COC(=C=P)CCC(C)O
0, 5, 28, 31, 77

C/C=C(\C=O)N=N < C=C/C(=C\O)N=N < N=[N+]1CC/C1=C\[O-] < N=NC1=CCC1O
0, 35, 61, 80